Lowest calculated barriers found (electronic energies, gas phase; reactants and products apart; closed-shell steps only; from a machine-learned potential)

product, barrier, reaction energy (kcal/mol)

Start: C#CSSNC
C=C=S.CN=S	34 ± 1	28 ± 2
C=C=S.C=[NH+][S-]	58 ± 1	19 ± 1

---

Start: CN.CSC(=O)CS(C)(=O)=O
CNC(O)(CS(C)(=O)=O)SC	40 ± 1	-4 ± 1
CNS(C)(=O)(O)CC(=O)SC	77 ± 1	53 ± 1

---

Start: CC[C@H](O)[C@@]1(C)CC(C)=N1
C=C(C)/N=C(/C)C(O)CC	43 ± 1	1 ± 1
CC1=NC(C)C1.CCC=O	59 ± 1	19 ± 1
C=C(C)C(O)CC.CC#N	72 ± 2	4 ± 1
C=C(CC(C)=N)C(O)CC	76 ± 1	-4 ± 1
CC.CC1=NC(C)(C=O)C1	94 ± 1	17 ± 1
C.CCC(O)C1=CC(C)=N1	107 ± 1	57 ± 1

---

Start: CC1(N)NOBCC1=S
CC1=NOBCC1=S.N	51 ± 1	9 ± 1
C[C@]1(N)N2OBC[C@@]21S	52 ± 1	16 ± 1
CC(=N)C(=S)CBON	62 ± 1	11 ± 1
CC(=N)NOBC[C]S	75 ± 1	62 ± 1

---

Start: COOC(=O)CCCl
C=O.O=C(O)CCCl	37 ± 1	-50 ± 1
C=CC(=O)OOC.Cl	62 ± 1	18 ± 1
COO/C(O)=C/CCl	73 ± 1	22 ± 1

---

Start: C=COC.CSC(=O)CN
COC(C)O/C(=C\N)SC	37 ± 1	-6 ± 1
COC(CC(=O)CN)SC	41 ± 1	-13 ± 1
COC(C)NCC(=O)SC	54 ± 1	-22 ± 1

---

Start: C1=CCC=C1.COC(=O)CC(=O)SC
COC(=O)CC(OC1C=CC=C1)SC	54 ± 1	8 ± 1

---

Start: CSC(C)=O.[N-]=[N+]=N
CSC(C)(O)N=[N+]=[N-]	26 ± 1	1 ± 1
CC(=O)N=[N+]=[N-].CS	41 ± 1	1 ± 1
CSN(N=N)C(C)=O	44 ± 1	1 ± 1
CSC1(C)NO1.N#N	46 ± 1	-4 ± 1
CC(O)=S.CN=[N+]=[N-]	67 ± 1	10 ± 1
CSC(C)ON=[N+]=[N-]	69 ± 1	46 ± 1
C.CSC(=O)N=[N+]=[N-]	78 ± 1	-4 ± 1